Hydrogen shift, calculated barrier and reaction energy (gas phase, electronic energies; closed-shell steps only; ±0.7 kcal/mol)

barrier, reaction energy in kcal/mol
C=C1OCC(=S)C1SC>>C=C1[OH+]CC([S-])=C1SC  68  43
N#CC1=NC(O)N2CC2=NO1>>N#CC1=NC(O)=[N+]2C[C-]2NO1  57  39
CN1CCC=C1Cl>>C[N+]1=CCC[C-]1Cl  61  28
COC1=NC(=O)N(C)NC1>>COC1=CN[NH+](C)C([O-])=N1  54  33
B1COCCN1>>[BH2-]1COCC=[NH+]1  59  32
CC/C=C1\CC(C)ON1C>>CC/C=C1\C[C-](C)O[NH+]1C  78  77